Substituent effects on [R]C=C with isoprene ([4+2] cycloaddition), computed (gas phase, no zero-point energy; relative to separate molecules; lowest routes found; ±1.8 kJ/mol)

R = isopropyl: C=CC(=C)C.C=CC(C)C → CC1=CCCC(C(C)C)C1

| R | barrier relative to R = H (kJ/mol) | reaction energy (kJ/mol) |
|---|---|---|
| allyl | 5 | -187 |
| isopropyl | 24 | -179 |
| vinyl | 3 | -169 |
| trifluoromethoxy | 3 | -196 |
| dimethylamino | 9 | -157 |
| chloromethyl | -5 | -191 |
| H | 0 | -187 |
| methoxy | 14 | -171 |
(R = H: 100 kJ/mol)